Calculated relative energies of isomers, kJ/mol (gas phase, electronic energies; best shapes found; from a machine-learned potential, ±3 kJ/mol)

C=CC(N)(C#N)B(C)PC  0
C=[B-](PC)C(C)C(=[NH2+])C#N  99
C=CC1(B(C)PC)NC1=N  132
C=C/C(N)=C1/[N+]#P(C)[BH-]1C  137

C#CC[C@H]1C(=O)NC(=O)[C@@H]1C=C  0
C#CC[C@H]1C(O)=NC(=O)[C@@H]1C=C  70
C#CC[C@H]1C(=O)N=C(O)[C@@H]1C=C  73